Calculated start, saddle point and product (gas phase, electronic energies; machine-learned potential, ±0.3 kcal/mol)

C=C(N)[SiH2]Br → CC(=N)[SiH2]Br ([1,3] hydrogen shift)

11
reactant, positions in Å
C -0.273 0.886 1.333
C -0.230 -0.064 0.381
N -0.780 -1.334 0.538
Si 0.644 0.347 -1.202
Br 2.193 -1.166 -1.656
H -0.802 0.738 2.268
H 0.237 1.826 1.193
H -1.470 -1.422 1.266
H -1.048 -1.813 -0.304
H 1.282 1.663 -1.070
H -0.290 0.317 -2.340

11
transition state, 64.4 kcal/mol above the reactant
C -0.703 0.761 1.295
C -0.115 -0.142 0.335
N -0.317 -1.350 0.810
Si 0.691 0.319 -1.284
Br 1.746 -1.425 -2.142
H -1.784 0.804 1.181
H -0.256 1.731 1.488
H -0.806 -0.696 1.818
H -0.317 -2.160 0.186
H 1.660 1.394 -1.032
H -0.337 0.740 -2.245

11
product, -1.1 kcal/mol relative to the reactant
C -0.810 0.649 1.274
C -0.143 -0.381 0.405
N -0.069 -1.587 0.820
Si 0.534 0.222 -1.253
Br 1.469 -1.488 -2.288
H -1.651 1.106 0.752
H -0.112 1.449 1.524
H -1.165 0.180 2.189
H 0.407 -2.181 0.137
H 1.554 1.264 -1.053
H -0.551 0.745 -2.099

Bond lengths, start to saddle to product (Å; atoms in order): N3-H8 1.01, 1.30, 2.49; C1-H8 2.60, 1.55, 1.09